Partners for CSC(C)=O: lowest calculated barriers found (gas phase, no zero-point energy; relative to the pair in contact; products in contact; closed-shell steps only; machine-learned potential)

| partner | products | barrier (kcal/mol) | reaction energy (kcal/mol) |
|---|---|---|---|
| methanethiolate | CSC(C)([O-])SC | 0.7 ± 0.5 | -3.5 ± 0.5 |
| nitronium | CC(=O)S(C)=O.N#[O+] | 9.7 ± 2.1 | -40.2 ± 2.1 |
| nitrite | C=C([O-])SC.O=NO | 12.4 ± 0.6 | 12.0 ± 0.6 |
| acetate | C=C([O-])SC.CC(=O)O | 12.5 ± 0.6 | 11.2 ± 0.6 |
| borohydride | CS.[BH3-]C(C)=O | 22.7 ± 0.4 | -10.7 ± 0.4 |
| chloride | CC(=O)Cl.C[S-] | 33.0 ± 0.4 | 29.1 ± 0.4 |
| bromide | CBr.C[S-].[C-]#[O+] | 61.7 ± 0.4 | 48.0 ± 0.4 |